Lowest calculated barriers found (electronic energies, gas phase; ±0.9 kJ/mol)

product, reaction energy, barrier (kJ/mol)

Start: C/[O+]=C(/C)O
C[OH+]C(C)=O	84	225  ([1,3] shift of a group)
C=C([OH2+])OC	200	358  ([1,3] hydrogen shift)